Calculated reaction path (electronic energies, gas phase; ±0.6 kcal/mol)

CCC(N)(S)SC → CCC([NH3+])([S-])SC ([1,3] hydrogen shift)

18
reactant, positions in Å
C 0.1 -2.4 -0.7
C 0.1 -1.0 -1.2
C 0.1 0.1 -0.0
N -0.9 -0.1 1.0
S 1.7 0.0 0.8
S -0.2 1.6 -0.9
C -0.1 2.8 0.5
H 1.0 -2.6 -0.1
H 0.2 -3.1 -1.6
H -0.8 -2.7 -0.1
H 1.0 -0.8 -1.8
H -0.8 -0.8 -1.8
H -0.8 -1.0 1.5
H -1.8 -0.1 0.5
H 1.4 0.7 1.8
H -0.7 2.5 1.3
H 1.0 2.9 0.8
H -0.4 3.8 0.1

18
transition state, 29.7 kcal/mol above the reactant
C 0.3 -2.4 -0.6
C 0.1 -1.0 -1.1
C 0.1 0.1 -0.1
N -0.8 -0.2 1.1
S 1.6 0.2 1.0
S -0.4 1.6 -0.9
C 0.1 2.9 0.2
H 1.2 -2.5 0.0
H 0.4 -3.1 -1.4
H -0.6 -2.8 0.0
H 0.9 -0.8 -1.8
H -0.8 -0.9 -1.7
H -1.0 -1.2 1.2
H -1.7 0.3 1.0
H 0.2 0.1 1.8
H -0.4 2.8 1.2
H 1.2 2.8 0.4
H -0.2 3.8 -0.3

18
product, 17.2 kcal/mol relative to the reactant
C 0.2 -2.4 -0.7
C 0.1 -0.9 -1.1
C 0.2 0.1 0.0
N -0.9 -0.3 1.1
S 1.7 0.1 0.9
S -0.4 1.7 -0.7
C 0.3 2.9 0.3
H 1.2 -2.5 -0.2
H 0.2 -3.0 -1.6
H -0.6 -2.7 -0.0
H 0.8 -0.7 -1.8
H -0.9 -0.8 -1.6
H -0.6 -1.2 1.4
H -1.8 -0.3 0.7
H -0.8 0.4 1.8
H -0.2 3.0 1.3
H 1.4 2.7 0.5
H 0.2 3.8 -0.2

Changing bonds at start, saddle and product (Å; atoms numbered as listed): S5–H15 1.34, 1.67, 2.66; N4–H15 2.58, 1.28, 1.02


CC1=C2C(=O)CON2CCS1 → C=C1SCCN2OCC(O)=C12 ([1,5] hydrogen shift)

20
reactant, positions in Å
C 2.5 0.5 -0.9
C 1.2 -0.2 -0.6
C 0.3 0.4 0.3
C 0.3 1.7 1.0
O 1.1 2.5 1.0
C -1.1 1.7 1.6
O -1.9 0.8 0.9
N -1.0 -0.3 0.6
C -1.5 -1.1 -0.4
C -0.6 -2.2 -0.7
S 1.0 -1.7 -1.3
H 3.3 0.0 -0.3
H 2.5 1.6 -0.6
H 2.7 0.4 -1.9
H -1.0 1.5 2.7
H -1.6 2.7 1.5
H -2.5 -1.4 -0.1
H -1.7 -0.5 -1.3
H -0.5 -2.8 0.2
H -1.0 -2.9 -1.5

20
transition state, 36.6 kcal/mol above the reactant
C 2.5 0.4 -0.6
C 1.3 -0.4 -0.4
C 0.4 0.0 0.6
C 0.3 1.4 0.9
O 1.2 2.2 0.6
C -1.0 1.6 1.4
O -1.6 0.3 1.6
N -0.8 -0.7 0.9
C -1.5 -0.9 -0.4
C -0.8 -2.0 -1.1
S 0.9 -1.6 -1.5
H 3.1 0.5 0.3
H 1.9 1.6 -0.2
H 3.1 0.2 -1.5
H -1.1 2.2 2.3
H -1.6 2.2 0.6
H -2.5 -1.3 -0.1
H -1.6 -0.0 -1.0
H -0.8 -2.9 -0.5
H -1.3 -2.2 -2.0

20
product, 18.3 kcal/mol relative to the reactant
C 2.6 -0.2 -0.4
C 1.3 -0.4 -0.5
C 0.3 0.3 0.2
C 0.3 1.5 0.7
O 1.1 2.5 0.5
C -1.0 1.8 1.5
O -1.8 0.6 1.2
N -0.9 -0.4 0.7
C -1.6 -1.0 -0.5
C -0.7 -2.1 -1.1
S 0.8 -1.5 -1.8
H 3.0 0.5 0.4
H 1.8 2.3 -0.1
H 3.4 -0.6 -1.0
H -0.8 1.8 2.5
H -1.5 2.6 1.2
H -2.5 -1.5 -0.1
H -1.8 -0.2 -1.2
H -0.5 -2.9 -0.3
H -1.3 -2.6 -1.9

Bond lengths, start to saddle to product (Å; atoms in order): C1–H13 1.08, 1.44, 2.55; O5–H13 2.29, 1.20, 0.96